Lowest calculated barriers found (electronic energies, gas phase; products apart)

reaction, reaction energy, barrier (kcal/mol)
CSC(C)N(C)CCO -> C=CN(C)CCO.CS | 19.9 ± 0.6 | 47.4 ± 0.6
CSC(C)N(C)CCO -> CC([S-])[N+](C)(C)CCO | 24.9 ± 0.6 | 69.8 ± 0.6
CSC(C)N(C)CCO -> C=CN(C)C(C)SC.O | 6.4 ± 0.6 | 75.0 ± 0.6
CSC(C)N(C)CCO -> C=CO.CNC(C)SC | 16.4 ± 0.6 | 78.0 ± 0.6
CSC(C)N(C)CCO -> C=O.CSC(C)N(C)C | 20.6 ± 0.6 | 95.6 ± 0.6
O=C(F)P1CCN1 -> FP1CCN1.[C-]#[O+] | -15.1 ± 0.5 | 29.8 ± 0.5
O=C(F)P1CCN1 -> FC12CCNP1O2 | -8.1 ± 0.5 | 52.8 ± 0.5
O=C(F)P1CCN1 -> C=N.C=PC(=O)F | 34.1 ± 0.5 | 61.1 ± 2.1
O=C(F)P1CCN1 -> N=CC/P=C(\O)F | 14.1 ± 0.5 | 75.5 ± 2.1
C/C=C(\N)C(N)(S)CCO -> CC[C@@]1(N)S[C@@]1(N)CCO | -7.9 ± 0.7 | 27.2 ± 0.7
C/C=C(\N)C(N)(S)CCO -> C/C=C(\N)C([NH3+])([S-])CCO | 10.6 ± 0.7 | 28.8 ± 0.7
C/C=C(\N)C(N)(S)CCO -> C/C=C(\N)C(=N)CCO.S | 9.2 ± 0.7 | 35.7 ± 0.7
C/C=C(\N)C(N)(S)CCO -> CC[C@@]1(N)OCC[C@@]1(N)S | -14.1 ± 0.7 | 43.5 ± 0.7
C=C(F)CB1CS1 -> C=C=C.FB1CS1 | 3.8 ± 0.5 | 30.3 ± 0.5
C=C(F)CB1CS1 -> C=C(F)CCB=S | -18.5 ± 0.5 | 35.6 ± 0.5
C=C(F)CB1CS1 -> C=C(F)/C=[B-]1\C[SH+]1 | 34.7 ± 0.5 | 53.0 ± 0.5
C=C(F)CB1CS1 -> C=C(F)C[BH-]1C=[S+]1 | 26.0 ± 0.5 | 54.0 ± 0.5
C=C(F)CB1CS1 -> C=C=CB1CS1.F | 21.1 ± 0.5 | 65.6 ± 0.5